Computed reactant, transition state and product (electronic energies, gas phase; from a machine-learned potential, ±0.7 kcal/mol)

C[C@H]1[C@@H](O)[C@]1(F)C(C)(C)Br → CC/C(O)=C(/F)C(C)(C)Br

Reactant (Å):
C -1.59 -0.91 -2.01
C -1.02 0.05 -1.00
C -1.38 -0.06 0.47
O -2.22 -1.07 0.93
C -0.00 -0.43 -0.00
F 0.19 -1.79 -0.00
C 1.25 0.30 0.37
C 1.04 1.80 0.53
C 1.89 -0.30 1.61
Br 2.51 0.06 -1.14
H -0.92 -1.01 -2.86
H -1.75 -1.89 -1.58
H -2.55 -0.53 -2.37
H -0.86 1.06 -1.35
H -1.51 0.86 1.03
H -1.73 -1.90 0.89
H 2.00 2.27 0.73
H 0.39 1.99 1.39
H 0.62 2.25 -0.36
H 2.12 -1.35 1.47
H 2.81 0.23 1.85
H 1.20 -0.19 2.45

Transition state (Å), 69 kcal/mol above it:
C -0.84 0.19 -2.27
C -1.74 0.21 -1.08
C -1.42 -0.44 0.20
O -2.48 -0.99 0.91
C -0.15 -0.90 0.61
F -0.13 -2.13 1.16
C 1.14 -0.21 0.62
C 1.08 1.29 0.46
C 1.96 -0.59 1.85
Br 2.28 -0.89 -0.95
H -0.05 0.94 -2.27
H -0.36 -0.78 -2.35
H -1.45 0.37 -3.15
H -2.59 0.88 -1.05
H -1.28 0.74 0.30
H -3.16 -1.22 0.26
H 2.09 1.70 0.46
H 0.55 1.72 1.32
H 0.59 1.61 -0.45
H 2.10 -1.66 1.92
H 2.93 -0.10 1.81
H 1.42 -0.25 2.74

Product (Å), at -6 kcal/mol:
C -1.42 0.25 -2.17
C -1.61 0.43 -0.66
C -1.13 -0.77 0.10
O -2.03 -1.81 0.17
C 0.07 -1.00 0.64
F 0.24 -2.22 1.20
C 1.32 -0.20 0.70
C 1.23 1.26 0.30
C 1.97 -0.32 2.08
Br 2.59 -1.05 -0.59
H -0.36 0.18 -2.41
H -1.90 -0.66 -2.52
H -1.84 1.09 -2.72
H -2.67 0.56 -0.44
H -1.12 1.33 -0.32
H -2.87 -1.50 -0.16
H 2.22 1.71 0.39
H 0.55 1.79 0.96
H 0.91 1.38 -0.73
H 2.12 -1.35 2.36
H 2.93 0.20 2.08
H 1.31 0.16 2.81

Bond lengths, start to saddle to product (Å; atoms in order): C2–C5 1.50, 2.57, 2.56; C3–H15 1.08, 1.20, 2.15; C2–H15 2.24, 1.54, 1.08